Calculated start, saddle point and product (gas phase, no zero-point energy; machine-learned potential, ±2 kJ/mol)

C=C=C=C(Cl)NC → C=C=C=C=NC.Cl (loss of hydrogen chloride)

13
reactant, positions in Å
C -0.204 -2.683 1.430
C -0.321 -1.403 1.122
C -0.420 -0.178 0.829
C -0.552 1.102 0.522
Cl -1.290 2.204 1.640
N -0.190 1.694 -0.663
C 0.613 0.909 -1.581
H 0.283 -3.372 0.756
H -0.597 -3.064 2.362
H 0.055 2.665 -0.573
H 0.837 1.516 -2.452
H 0.045 0.036 -1.897
H 1.545 0.564 -1.126

13
transition state, 151 kJ/mol above the reactant
C 0.002 -2.694 2.212
C -0.018 -1.651 1.417
C -0.026 -0.646 0.631
C -0.341 0.465 0.073
Cl -2.167 2.057 0.981
N -0.232 1.357 -0.823
C 0.708 1.313 -1.940
H -0.613 -3.555 1.997
H 0.616 -2.694 3.100
H -0.926 2.116 -0.646
H 1.144 2.300 -2.059
H 0.174 1.039 -2.846
H 1.481 0.582 -1.727

13
product, 56 kJ/mol relative to the reactant
C 0.223 -3.007 2.319
C 0.127 -1.951 1.542
C 0.034 -0.929 0.788
C -0.043 0.078 0.004
Cl -2.325 3.438 -0.199
N -0.206 1.083 -0.686
C 0.606 1.370 -1.866
H -0.341 -3.901 2.099
H 0.863 -2.996 3.188
H -1.513 2.432 -0.320
H 0.950 2.399 -1.802
H -0.027 1.277 -2.747
H 1.456 0.695 -1.950

Bond lengths, start to saddle to product (Å; atoms in order): C4-Cl5 1.73, 2.59, 4.07; N6-H10 1.01, 1.04, 1.91; Cl5-H10 2.63, 2.05, 1.30


CC1(N)C=C(Cl)C1 → C=C(Cl)/C=C(\C)N (ring opening)

15
reactant, positions in Å
C 0.252 1.378 0.868
C -0.080 0.322 -0.167
N -1.078 0.840 -1.083
C 1.123 -0.280 -0.879
C 0.916 -1.482 -0.336
Cl 1.758 -2.969 -0.425
C -0.313 -1.118 0.449
H -0.640 1.645 1.438
H 0.627 2.276 0.380
H 1.005 1.011 1.563
H -1.911 1.118 -0.580
H -1.346 0.134 -1.755
H 1.855 0.136 -1.553
H -1.233 -1.597 0.120
H -0.215 -1.194 1.533

15
transition state, 107 kJ/mol above the reactant
C 0.263 1.277 0.900
C -0.061 0.499 -0.347
N -0.966 1.134 -1.163
C 0.900 -0.382 -0.966
C 0.861 -1.486 -0.174
Cl 2.113 -2.681 -0.020
C -0.317 -1.455 0.615
H -0.628 1.462 1.499
H 0.685 2.245 0.612
H 0.989 0.742 1.504
H -1.613 1.780 -0.748
H -1.318 0.628 -1.954
H 1.396 -0.219 -1.913
H -1.264 -1.495 0.096
H -0.324 -1.831 1.633

15
product, -47 kJ/mol relative to the reactant
C -0.172 1.305 0.756
C -0.016 0.703 -0.605
N -0.224 1.614 -1.637
C 0.372 -0.560 -0.864
C 0.674 -1.575 0.135
Cl 2.124 -2.492 -0.213
C -0.023 -1.880 1.231
H -1.228 1.415 1.011
H 0.279 2.297 0.765
H 0.299 0.692 1.517
H -0.874 2.351 -1.429
H -0.379 1.210 -2.546
H 0.528 -0.851 -1.896
H -0.958 -1.376 1.424
H 0.319 -2.634 1.924

Changing bonds at start, saddle and product (Å; atoms numbered as listed): C2-C7 1.58, 2.19, 3.17